Calculated reactions, lowest barriers found (gas phase, electronic energies; relative to separate molecules)

Start: C=C/C=C/O.C=P
* OC1C=CCPC1, activation energy 7 ± 1 kcal/mol, energy change -44 ± 1 kcal/mol
* C=CC(C=O)PC, activation energy 9 ± 1 kcal/mol, energy change -34 ± 1 kcal/mol
* C=CC(C=O)CP, activation energy 18 ± 1 kcal/mol, energy change -28 ± 1 kcal/mol
* CPCC=C=CO, activation energy 26 ± 1 kcal/mol, energy change -11 ± 1 kcal/mol
* C=PC/C=C\CO, activation energy 26 ± 2 kcal/mol, energy change -19 ± 1 kcal/mol
* C=C/C=C/OPC, activation energy 30 ± 1 kcal/mol, energy change -34 ± 1 kcal/mol

---

Start: C=P.CS(=O)/C=C\O
* CPC(C=O)S(C)=O, activation energy 20 ± 1 kcal/mol, energy change -30 ± 1 kcal/mol
* C[S+]1[CH-]C(O)CPO1, activation energy 34 ± 1 kcal/mol, energy change -14 ± 1 kcal/mol
* C[S+]1[CH-]C(O)PCO1, activation energy 43 ± 1 kcal/mol, energy change 7 ± 1 kcal/mol